Calculated barriers (gas phase, electronic energies; from a machine-learned potential)

reaction, barrier (kJ/mol)
CC=C=C(C)C(N)OCO >> CC=C=C(C)C=N.OCO  195 ± 3
CC=C=C(C)C(N)OCO >> C=O.CC=C=C(C)C(N)O  201 ± 3
CC=C=C(C)C(N)OCO >> CC#C/C(C)=C/N.OCO  220 ± 3
CC=C=C(C)C(N)OCO >> C/C=C/[C@]1(C)OCO[C@@H]1N  228 ± 3
CC=C=C(C)C(N)OCO >> CC=C=CC.N=COCO  407 ± 3
CC/C(C)=C(/C)S >> CCC(C)C(C)=S  202 ± 2
CC/C(C)=C(/C)S >> C/C=C(/C)C(C)=S.[H][H]  240 ± 2
CC/C(C)=C(/C)S >> C.C=C(C)C(C)=S  273 ± 2
CC/C(C)=C(/C)S >> CC[C@H]1C[C@]1(C)S  311 ± 2
CC1CN(F)CO1 >> CC1CN=CO1.F  189 ± 2
CC1CN(F)CO1 >> CC1C=NCO1.F  191 ± 2
CC1CN(F)CO1 >> C[C@H]1OCN[C@H]1F  252 ± 2
CC1CN(F)CO1 >> C=CCN(F)CO  286 ± 2
CC1CN(F)CO1 >> CC1CN(CF)O1  294 ± 2
CC1CN(F)CO1 >> F.[CH]/N=C\C(C)O  315 ± 2
CC1CN(F)CO1 >> CC1OCN1CF  316 ± 2
CC1CN(F)CO1 >> CCCN(F)C=O  364 ± 9